NCCCl with 11 partners: lowest computed barriers found (electronic energies, gas phase; relative to separate molecules; products apart, ions in contact; closed-shell steps only; machine-learned potential)

| partner | products | barrier (kcal/mol) | reaction energy (kcal/mol) |
|---|---|---|---|
| 1,3-butadiene | C=CC(Cl)CCCN | 51.3 ± 0.7 | -20.6 ± 0.6 |
| methyl vinyl ether | COCCNCCCl | 59.5 ± 0.6 | -13.7 ± 0.6 |
| hydroxylamine | NCC[NH2+]O.[Cl-] | 49.4 ± 0.4 | -8.8 ± 0.4 |
| nitrone | CN(O)CNCCCl | 22.7 ± 0.6 | -16.5 ± 0.6 |
| ozone | NC(CCl)OOO | 15.7 ± 2.1 | -51.2 ± 0.5 |
| phosphaethene | CPNCCCl | 28.4 ± 0.4 | -32.5 ± 0.4 |
| formonitrile oxide | C#N.[O-][NH2+]CCCl | 49.9 ± 0.5 | 2.9 ± 0.5 |
| hydroxyborane | O[BH2-][NH2+]CCCl | 2.3 ± 0.4 | -16.3 ± 0.4 |
| cyclopentadiene | ClCCNC1C=CCC1 | 44.2 ± 0.6 | -13.9 ± 0.6 |
| hydrogen bromide | CC(N)Br.Cl | 44.6 ± 0.4 | -9.1 ± 0.4 |
| hydrogen chloride | Cl.N=CCCl.[H][H] | 47.9 ± 0.4 | 32.2 ± 0.3 |